Calculated reactions, lowest barriers found (gas phase, electronic energies; relative to separate molecules; products apart, ions in contact; closed-shell steps only)

**C=CC(S)(C=N)CC=O**
1. C=CC(S)(C=[NH2+])/C=C\[O-]; activation energy 39 ± 1 kcal/mol, energy change +38 ± 1 kcal/mol  ([1,4] hydrogen shift)
2. C=C[C@]1(C=N)C[C@H](O)S1; activation energy 41 ± 1 kcal/mol, energy change +2 ± 1 kcal/mol
3. N=CC1(S)C=COCC1; activation energy 69 ± 1 kcal/mol, energy change -8 ± 1 kcal/mol
4. C=CC(=S)C=N.CC=O; activation energy 81 ± 1 kcal/mol, energy change +15 ± 1 kcal/mol  (loss of acetaldehyde)

**C=C(CC)CC(C)=S**
1. C/C=C1\CSC(C)C1; activation energy 56 ± 2 kcal/mol, energy change -13 ± 1 kcal/mol
2. C/C=C1/CSC(C)C1; activation energy 59 ± 2 kcal/mol, energy change -13 ± 1 kcal/mol
3. CCC1(C)CC(=S)C1; activation energy 60 ± 2 kcal/mol, energy change +3 ± 1 kcal/mol
4. CCC1C=C(C)SC1; activation energy 61 ± 1 kcal/mol, energy change -16 ± 1 kcal/mol
5. C=C1CC(CC)CS1; activation energy 66 ± 1 kcal/mol, energy change -14 ± 1 kcal/mol

**O/C=C(/Cl)CO.O=C(F)C(O)Cl**
1. O=C[C@](Cl)(CO)[C@](O)(F)[C@H](O)Cl; activation energy 21 ± 1 kcal/mol, energy change -15 ± 1 kcal/mol  (addition)
2. O=C([C@H](O)Cl)[C@](Cl)(CO)[C@H](O)F; activation energy 25 ± 1 kcal/mol, energy change -15 ± 1 kcal/mol
3. O/C=C(\Cl)[C@H](O)[C@@](O)(F)[C@H](O)Cl; activation energy 40 ± 1 kcal/mol, energy change -12 ± 1 kcal/mol  (addition)

**O=C1CC2=C(C2)S1**
1. C=C1C=CC(=O)S1; activation energy 48 ± 1 kcal/mol, energy change -56 ± 1 kcal/mol
2. O=C/C=C1/CC1=S; activation energy 54 ± 1 kcal/mol, energy change +4 ± 1 kcal/mol
3. O=C=CC1=C(S)C1; activation energy 63 ± 1 kcal/mol, energy change +7 ± 1 kcal/mol
4. O=C1C=C2C=C2S1.[H][H]; activation energy 74 ± 1 kcal/mol, energy change +26 ± 1 kcal/mol  (loss of hydrogen)
5. OC1=CC2=C(C2)S1; activation energy 75 ± 1 kcal/mol, energy change +10 ± 1 kcal/mol  ([1,3] hydrogen shift)

**CC(C)(O)C(O)(F)CO**
1. CC(C)(O)C(=O)CO.F; activation energy 46 ± 1 kcal/mol, energy change +10 ± 1 kcal/mol  (loss of hydrogen fluoride)
2. C=C(C)C(O)(F)CO.O; activation energy 74 ± 1 kcal/mol, energy change +18 ± 1 kcal/mol  (loss of water)
3. C.CC(=O)C(O)(F)CO; activation energy 86 ± 1 kcal/mol, energy change +12 ± 1 kcal/mol  (loss of methane)
4. CC(C)(O)C(=O)F.CO; activation energy 96 ± 1 kcal/mol, energy change +14 ± 1 kcal/mol  (loss of methanol)

**O=[N+]([O-])/C=C\CBr**
1. [O-]/[N+](O)=C/C=C/Br; activation energy 38 ± 1 kcal/mol, energy change +7 ± 1 kcal/mol  ([1,5] hydrogen shift)
2. O=[N+]1C=CCO1.[Br-]; activation energy 40 ± 1 kcal/mol, energy change +38 ± 1 kcal/mol  (loss of bromide)
3. O=NO/C=C\CBr; activation energy 57 ± 1 kcal/mol, energy change -3 ± 1 kcal/mol  ([1,2] shift of a group)
4. [O-][N+](O)=C=CCBr; activation energy 64 ± 1 kcal/mol, energy change +37 ± 1 kcal/mol  ([1,3] hydrogen shift)

**Fc1ccc(/C=C/CBr)cc1**
1. C=C/C=C1/C=CC(F)=CC1Br; activation energy 49 ± 2 kcal/mol, energy change +26 ± 1 kcal/mol  ([1,5] shift of a group)

**Cl[C@H]1CCO[C@]12OP2**
1. [PH-]/[O+]=C1/OCCC1Cl; activation energy 34 ± 1 kcal/mol, energy change +27 ± 1 kcal/mol  (ring opening)
2. [PH-]/[O+]=C1\OCCC1Cl; activation energy 41 ± 2 kcal/mol, energy change +25 ± 1 kcal/mol  (ring opening)
3. Cl[C@]12OCC[C@H]1OP2; activation energy 49 ± 1 kcal/mol, energy change -1 ± 1 kcal/mol
4. O=C1POCCC1Cl; activation energy 59 ± 2 kcal/mol, energy change -18 ± 1 kcal/mol
5. O=C1OCCC(Cl)P1; activation energy 60 ± 2 kcal/mol, energy change -18 ± 1 kcal/mol
6. C1=CC2(OC1)OP2.Cl; activation energy 61 ± 1 kcal/mol, energy change +17 ± 1 kcal/mol  (loss of hydrogen chloride)

**O=C1OC=CCP1**
1. C1=COPC1.[C-]#[O+]; activation energy 43 ± 1 kcal/mol, energy change +1 ± 1 kcal/mol  (loss of carbon monoxide)
2. C=CC=O.O=C=P; activation energy 48 ± 1 kcal/mol, energy change +28 ± 1 kcal/mol  (retro-[4+2] cycloaddition)
3. O=C=PCCC=O; activation energy 51 ± 1 kcal/mol, energy change +6 ± 1 kcal/mol
4. OC1=PCC=CO1; activation energy 52 ± 1 kcal/mol, energy change +14 ± 1 kcal/mol  ([1,3] hydrogen shift)
5. O=C=PC/C=C\O; activation energy 58 ± 1 kcal/mol, energy change +14 ± 1 kcal/mol
6. O=C/C=C\PC=O; activation energy 76 ± 1 kcal/mol, energy change +21 ± 1 kcal/mol

**C=N[C@]1(C)OCC[C@@]1(C)OC**
1. C=C(CCO/C(C)=N\C)OC; activation energy 53 ± 1 kcal/mol, energy change +8 ± 1 kcal/mol
2. C#[N+][C-](C)C(C)(CCO)OC; activation energy 68 ± 1 kcal/mol, energy change +39 ± 1 kcal/mol
3. C=NC1(C)OCCC1=C.CO; activation energy 69 ± 1 kcal/mol, energy change +19 ± 1 kcal/mol  (loss of methanol)
4. C=NC(=C)C(C)(CCO)OC; activation energy 73 ± 1 kcal/mol, energy change +16 ± 1 kcal/mol
5. C=C[C@@](C)(OC)[C@@](C)(O)N=C; activation energy 91 ± 1 kcal/mol, energy change +12 ± 1 kcal/mol
6. CO[C@]1(C)C[C@H]2CN[C@]1(C)O2; activation energy 108 ± 1 kcal/mol, energy change -12 ± 1 kcal/mol

**COC(C)(Br)C(C)(C)O**
1. COC(CBr)C(C)(C)O; activation energy 54 ± 1 kcal/mol, energy change +7 ± 1 kcal/mol
2. CBr.CC(=O)C(C)(C)O; activation energy 70 ± 1 kcal/mol, energy change +3 ± 1 kcal/mol  (loss of bromomethane)
3. C=C(C)C(C)(Br)OC.O; activation energy 72 ± 1 kcal/mol, energy change +18 ± 1 kcal/mol  (loss of water)
4. C=C(Br)C(C)(C)O.CO; activation energy 77 ± 1 kcal/mol, energy change +25 ± 1 kcal/mol  (loss of methanol)
5. C.COC(C)(Br)C(C)=O; activation energy 90 ± 1 kcal/mol, energy change +11 ± 1 kcal/mol  (loss of methane)
6. CC(C)=O.COC(C)Br; activation energy 91 ± 1 kcal/mol, energy change +12 ± 1 kcal/mol  (loss of acetone)

**CC(=S)/C(=C/S)C(C)Cl**
1. C/C=C(\C=S)C(C)=S.Cl; activation energy 27 ± 1 kcal/mol, energy change +16 ± 1 kcal/mol  (loss of hydrogen chloride)
2. C/C(S)=C(/C=S)C(C)Cl; activation energy 45 ± 1 kcal/mol, energy change -2 ± 1 kcal/mol  ([1,5] hydrogen shift)
3. C=C/C(=C\S)C(C)=S.Cl; activation energy 52 ± 1 kcal/mol, energy change +15 ± 1 kcal/mol  (loss of hydrogen chloride)
4. C=C(S)/C(=C/S)C(C)Cl; activation energy 55 ± 1 kcal/mol, energy change +4 ± 1 kcal/mol  ([1,3] hydrogen shift)
5. C=CCl.CC(S)=C=CS; activation energy 67 ± 1 kcal/mol, energy change +43 ± 1 kcal/mol